Computed reactions, easiest found (gas phase, electronic energies; reactants and products apart; closed-shell steps only)

reactant: C=CO/C(C)=C/CC
product: CC#CCC.CC=O
reaction energy: 71 ± 1 kJ/mol
barrier: 243 ± 1 kJ/mol

reactant: C=CO/C(C)=C/CC
product: C=C=CCC.CC=O
reaction energy: 85 ± 1 kJ/mol
barrier: 257 ± 2 kJ/mol

reactant: C[CH+]COC(F)(F)F
product: CC/C=[O+]\C(F)(F)F
reaction energy: -74 ± 2 kJ/mol
barrier: 14 ± 2 kJ/mol

reactant: CP(C)NS.OCPCCCl
product: C.CP(NS)OCPCCCl
reaction energy: -64 ± 3 kJ/mol
barrier: 307 ± 3 kJ/mol

reactant: C/C(CCl)=C(/O)CC=N
product: C=C(C)C(=O)CC=N.Cl
reaction energy: 32 ± 3 kJ/mol
barrier: 92 ± 3 kJ/mol

reactant: C/C(CCl)=C(/O)CC=N
product: C=C(CCl)[C@@]1(O)C[C@H]1N
reaction energy: 76 ± 3 kJ/mol
barrier: 191 ± 3 kJ/mol

reactant: C/C(CCl)=C(/O)CC=N
product: CC(CCl)C(=O)CC=N
reaction energy: -33 ± 3 kJ/mol
barrier: 256 ± 3 kJ/mol

reactant: C/C(CCl)=C(/O)CC=N
product: C/C(CCl)=C(O)\C=C\N
reaction energy: -6 ± 3 kJ/mol
barrier: 276 ± 3 kJ/mol